Lowest calculated barriers found (gas phase, no zero-point energy; relative to the pair in contact; products in contact; ±0.8 kcal/mol)

# C=[N+]([O-])[O-].CCC=C=O

| product | reaction energy (kcal/mol) | barrier (kcal/mol) |
|---|---|---|
| CCC#C[O-].C[N+](=O)[O-] | 4.5 | 13.2 |

# C/C=C/S(C)(=O)=O.C=[N+]([O-])[O-]

| product | reaction energy (kcal/mol) | barrier (kcal/mol) |
|---|---|---|
| CC(C=S(C)(=O)[O-])C[N+](=O)[O-] | -4.5 | 9.8 |
| C=CC=S(C)(=O)[O-].C=[N+]([O-])O | 21.0 | 22.6 |
| CC=C=S(C)(=O)[O-].C[N+](=O)[O-] | 18.6 | 25.1 |
| C=S(=O)([O-])/C=C/C.C[N+](=O)[O-] | 18.6 | 25.7 |
| C=[N+]([O-])O/C=C/C.CS(=O)[O-] | 21.1 | 45.7 |
| C/C=C/S(C)=O.O=[N+]([O-])C[O-] | 6.7 | 69.4 |
| C/C=C/S(=O)[O-].C=[N+]([O-])OC | 21.4 | 72.7 |